Calculated reactions, lowest barriers found (gas phase, no zero-point energy; reactants and products apart; ±0.6 kcal/mol)

Start: C[C@H]1C(=S)BP[C@H]1O

| product | barrier (kcal/mol) | reaction energy (kcal/mol) |
|---|---|---|
| CC1C(=[OH+])P[BH2-]C1=S | 30.3 | 14.4 |
| CC(C=O)C1=[S+][BH-]1P | 50.6 | 3.8 |
| CC1=C(S)BPC1O | 60.6 | -11.7 |

Start: C=C/C(N)=C/C(C)C(=S)SO

| product | barrier (kcal/mol) | reaction energy (kcal/mol) |
|---|---|---|
| C=CC(=N)/C=C(/C)C(S)SO | 45.3 | 14.8 |
| C=CC(N)(/C=C\C)S[C]SO | 50.4 | 40.4 |
| C=CC(=N)CC(C)C(=S)SO | 66.5 | -0.6 |
| C[C@H]1C(=N)[C@H]1[C@H](C)C(=S)SO | 68.4 | 20.2 |
| C.C=CC(=N)/C=C\C(=S)SO | 73.2 | 23.6 |

Start: CC1C=CCC1.[SiH4]

| product | barrier (kcal/mol) | reaction energy (kcal/mol) |
|---|---|---|
| C[C@H]1CCC[C@@H]1[SiH3] | 52.5 | -27.6 |
| C[C@H]1CC[C@H]([SiH3])C1 | 52.6 | -27.2 |
| C[C@H]1CC[C@@H]([SiH3])C1 | 55.4 | -27.4 |
| CC1([SiH3])C=CCC1.[H][H] | 77.5 | 6.3 |
| C[C@H]1C=CC[C@@H]1[SiH3].[H][H] | 78.3 | 6.2 |
| [H][H].[SiH3]CC1C=CCC1 | 80.4 | 6.6 |